Computed barriers for different R in [R]CC(=O)Cl with hydroxylamine (electronic energies, gas phase; reactants and products apart; lowest routes found; ±0.6 kcal/mol)

R = methoxycarbonyl: COC(=O)CC(=O)Cl.NO → COC(=O)CC(=O)ON.Cl

| R | barrier (kcal/mol) | reaction energy (kcal/mol) |
|---|---|---|
| methoxycarbonyl | 20.9 | -12.0 |
| 2-hydroxyethyl | 21.1 | -11.0 |
| trifluoromethyl | 23.2 | -12.0 |
| cyclopropyl | 22.9 | -10.0 |
| tert-butyl | 18.6 | -11.1 |
| vinyl | 18.1 | -11.0 |
| benzyl | 19.6 | -10.5 |
| allyl | 22.1 | -10.8 |
| 4-aminophenyl | 19.0 | -10.7 |
| trifluoromethoxy | 18.6 | -10.8 |
| difluoromethyl | 18.2 | -12.5 |
| isopropenyl | 19.7 | -10.8 |
| ethyl | 22.0 | -10.8 |
| chloromethyl | 21.4 | -11.6 |